Calculated reactions, lowest barriers found (electronic energies, gas phase; products apart; closed-shell steps only; from a machine-learned potential, ±0.6 kcal/mol)

reactant: CSCc1cccc(N[N+](=O)[O-])c1
product: CSCc1cccc(/N=[N+](\[O-])O)c1
reaction energy: +6.7 kcal/mol
barrier: 36.2 kcal/mol

reactant: CSCc1cccc(N[N+](=O)[O-])c1
product: CSCC1=CC=CC(=N)C1ON=O
reaction energy: +11.8 kcal/mol
barrier: 46.8 kcal/mol

reactant: CSCc1cccc(N[N+](=O)[O-])c1
product: CSCc1cccc(O[N+](=N)[O-])c1
reaction energy: +13.9 kcal/mol
barrier: 63.2 kcal/mol

---

reactant: C#CC(=C=C)C(N)=S
product: C#CC(=C=C)C(=N)S
reaction energy: +10.5 kcal/mol
barrier: 38.6 kcal/mol

reactant: C#CC(=C=C)C(N)=S
product: C#CC#CC.N=C=S
reaction energy: +12.3 kcal/mol
barrier: 56.2 kcal/mol

---

reactant: O=C1NNCC(F)O1
product: OC1=NNCC(F)O1
reaction energy: +12.3 kcal/mol
barrier: 49.1 kcal/mol

reactant: O=C1NNCC(F)O1
product: O=CCNNC(=O)F
reaction energy: +6.1 kcal/mol
barrier: 58.2 kcal/mol

reactant: O=C1NNCC(F)O1
product: F.O=C1NNC=CO1
reaction energy: +20.4 kcal/mol
barrier: 70.4 kcal/mol

reactant: O=C1NNCC(F)O1
product: O=C=NNCC(O)F
reaction energy: +17.1 kcal/mol
barrier: 78.5 kcal/mol

reactant: O=C1NNCC(F)O1
product: N=CC(F)OC(=N)O
reaction energy: +3.2 kcal/mol
barrier: 80.1 kcal/mol

reactant: O=C1NNCC(F)O1
product: O[C@]12NN1C[C@H](F)O2
reaction energy: +30.2 kcal/mol
barrier: 82.7 kcal/mol

reactant: O=C1NNCC(F)O1
product: O=C1[NH2+]N[CH-]C(F)O1
reaction energy: +83.4 kcal/mol
barrier: 84.3 kcal/mol

reactant: O=C1NNCC(F)O1
product: O=C(O)NN/C=C/F
reaction energy: +12.3 kcal/mol
barrier: 85.2 kcal/mol

reactant: O=C1NNCC(F)O1
product: O=C1NNC(CF)O1
reaction energy: +4.0 kcal/mol
barrier: 85.5 kcal/mol